[R]CS(=O)(=O)Cl with vinyl alcohol: computed barriers for 7 substituents R (gas phase, no zero-point energy; relative to separate molecules; lowest routes found; machine-learned potential, ±0.8 kcal/mol)

R = 4-pyridyl: C=CO.O=S(=O)(Cl)Cc1ccncc1 → O=S(=O)(Cc1ccncc1)CC(O)Cl

| R | barrier (kcal/mol) | reaction energy (kcal/mol) |
|---|---|---|
| methoxy | 38.2 | -21.4 |
| hydroxy | 39.0 | -22.7 |
| 2-furyl | 40.9 | -22.7 |
| 4-pyridyl | 41.2 | -20.6 |
| isopropenyl | 42.0 | -23.2 |
| oxiranyl | 42.1 | -22.7 |
| dimethylphosphino | 43.0 | -23.6 |